Isomers, calculated energies in kcal/mol (gas phase, no zero-point energy; best shapes found; machine-learned potential, ±0.5 kcal/mol)

| isomer | energy |
|---|---|
| Nc1nc(Cl)n[nH]1 | 0.0 |
| Nc1nnc(Cl)[nH]1 | 7.8 |
| Nn1cnc(Cl)n1 | 25.8 |
| NC1N=NC(Cl)=N1 | 33.8 |
| Nn1cnnc1Cl | 36.3 |

| isomer | energy |
|---|---|
| CSC/N=C/C=O | 0.0 |
| CSCN=C=CO | 23.4 |
| CSC[NH+]=C=C[O-] | 30.4 |

| isomer | energy |
|---|---|
| CCC(N)C(F)F | 0.0 |
| CC(CN)C(F)F | 1.8 |
| C[C@H](F)[C@H](F)CN | 6.0 |

| isomer | energy |
|---|---|
| CC1CCN=C1SCO | 0.0 |
| C=C1CCNC1SCO | 16.4 |
| C=NC1SCOC1(C)C | 18.3 |
| C=N[C@H]1SCOC[C@@H]1C | 21.1 |
| C=NC(SCO)C(=C)C | 30.9 |